Loss of methylamine: 8 computed examples (gas phase, electronic energies; products apart; closed-shell steps only; ±2 kJ/mol)

barrier, reaction energy in kJ/mol
CNC(C)CCS → C=CCCS.CN: 289, +84
CNC1(O)CCNPN1 → CN.O=C1CCNPN1: 163, +2
NCC1CC=CN1 → C1=CN=CC1.CN: 416, +78
CNC(O)C(N)N → CN.NC(N)C=O: 149, +74
CNC(C)CCS → C/C=C/CS.CN: 299, +74
CNCNC(C)O → C=NC(C)O.CN: 210, +74
CCOC(O)CN → CCOC=O.CN: 378, +25
CCN1CCC1(C)NC → CCN1CC=C1C.CN: 314, +108